[4+2] cycloaddition, calculated barrier (gas phase, electronic energies; relative to separate molecules; closed-shell steps only; machine-learned potential)

barrier in eV
CC(=S)N1CN1.O=C1CN=N1>>CC1(N2CN2)OC2=NN(C2)S1  2.37 ± 0.03
C#C/C(S)=C\O.CC(=S)OC#N>>C[C@]1(OC#N)C=C=C(S)[C@H](O)S1  1.04 ± 0.04
CC1(C)CC1=O.S=NC1=C2CC21>>CC1(C)C[C@]12OSN=C1[C@@H]3C[C@]132  0.03 ± 0.09
C=C1OC1(F)Cl.C=CC1=COO1>>F[C@]1(Cl)O[C@]12CC=C1OO[C@H]1C2  1.02 ± 0.04
CCC(Cl)C=O.Cc1cooc1=N>>CC[C@H](Cl)[C@H]1NC2=C(C)[C@@H](OO2)O1  2.62 ± 0.04
C=C1OC1(F)Cl.C=CC1=COO1>>F[C@]1(Cl)O[C@]12CCC=C1OO[C@H]12  1.02 ± 0.04